[1,2] shift of a group: 12 computed examples (electronic energies, gas phase; closed-shell steps only; machine-learned potential)

barrier, reaction energy in kJ/mol
CCCC(C)CSC=S>>[CH]SSCC(C)CCC  350 ± 9  191 ± 3
COC1([O-])C=CC(=O)C=C1C=O>>COC1C=C([O-])C=C(C=O)C1=O  61 ± 2  12 ± 2
CP(C)CN>>C=P(C)(C)N  323 ± 2  33 ± 2
O=C1C=CC([O-])(F)C(CF)=C1>>O=C1C(CF)=CC([O-])=CC1F  43 ± 3  35 ± 3
NC[N+](=O)[O-]>>NCON=O  190 ± 2  5 ± 2
CNOC1=CCCONC1C>>CNOC1=CCC[NH+]([O-])C1C  278 ± 9  32 ± 3
BN1C=C(OC(C)(C)C)S1>>CC(C)(C)OC1=[S+][BH2-]N=C1  119 ± 9  -112 ± 3
C/N=C(/[SiH3])N=O>>CN([SiH3])C#[N+][O-]  123 ± 9  -42 ± 9
C=N/C=C(/Br)N=O>>C=NC(Br)C#[N+][O-]  148 ± 2  -11 ± 2
CNN(P)CC(C)C>>CN[PH2]=NCC(C)C  258 ± 3  -75 ± 2
CB1[C@@]2(Cl)CSN[C@]1(O)SC2>>C[B-]12SCC1(Cl)CSNC2=[OH+]  14 ± 3  -47 ± 3
OCC(F)(S)S>>OC[C-](F)[SH+]S  274 ± 2  206 ± 2